[R]CO with trimethylphosphine: computed barriers against R (electronic energies, gas phase; reactants and products apart; closed-shell steps only; lowest routes found; ±3 kJ/mol)

R = methylthio: CP(C)C.CSCO → C.CSCOP(C)C

barrier relative to R = H, reaction energy (kJ/mol)
- trifluoromethyl  -9  -41
- mercapto  -5  -46
- H  0  -48
- methyl  0  -49
- isopropyl  1  -50
- dimethylamino  2  -49
- methylthio  3  -38
- 2-hydroxyethyl  10  -42
- isopropenyl  23  -46
(R = H: 303 kJ/mol)